Substituent effects on [R]CC(C)(N)[O-], computed (electronic energies, gas phase; products in contact; lowest routes found; machine-learned potential, ±0.6 kcal/mol)

R = 2-oxopropyl: CC(=O)CCC(C)(N)[O-] → CC(=N)[O-].CCC(C)=O

barrier, reaction energy (kcal/mol)
methoxymethyl: 26, -14
trifluoromethoxy: 27, -10
cyanomethyl: 29, -12
2-oxopropyl: 30, -14
dimethylamino: 31, -14
fluoro: 33, -11